Calculated reaction energies (gas phase, electronic energies; relative to separate molecules; products apart, ions in contact; closed-shell steps only; machine-learned potential, ±0.6 kcal/mol)

BC.COCC(=O)O

| product | reaction energy (kcal/mol) | kind |
|---|---|---|
| CBO.COCC=O | -29.4 |  |
| CBCOCC(=O)O.[H][H] | +3.2 |  |
| C=C(O)O.C=[O+][BH2-]C | +19.5 |  |

---

C=CC(=C)C.COCO

| product | reaction energy (kcal/mol) | kind |
|---|---|---|
| C=CC(C)(C)OCOC | -13.0 | addition |
| C=CC(C)COCOC | -8.8 | addition |
| C/C=C(\C)COCOC | -12.8 | addition |

---

COCC1CCC1.[SiH4]

| product | reaction energy (kcal/mol) | kind |
|---|---|---|
| C.[SiH3]OCC1CCC1 | -42.3 |  |
| COCC1([SiH3])CCC1.[H][H] | +6.3 |  |
| COC[C@@H]1CC[C@H]1[SiH3].[H][H] | +5.8 |  |

---

CN(C)C.COC[SiH3]

| product | reaction energy (kcal/mol) | kind |
|---|---|---|
| C.COC[SiH2]N(C)C | -28.1 |  |

---

CS(=O)COCC(N)=O

| product | reaction energy (kcal/mol) | kind |
|---|---|---|
| CS(=O)COCC(=N)O | +12.8 | [1,3] hydrogen shift |
| [CH2-][S+](O)COCC(N)=O | +27.6 | [1,3] hydrogen shift |
| C[S+](O)[CH-]OCC(N)=O | +27.5 | [1,3] hydrogen shift |
| CS(=O)CO/C=C(/N)O | +18.3 |  |
| C[S+]1[CH-]OCC(N)(O)O1 | +52.0 |  |
| CSO.O=C1COCN1 | +6.1 |  |
| CS(=O)CO/C=C(\N)O | +23.4 | [1,3] hydrogen shift |
| NC(=O)C=O.[CH2-][S+](C)O | +31.0 |  |

---

O=CC1(SCO)C=N1

| product | reaction energy (kcal/mol) | kind |
|---|---|---|
| C#N.[O-]C=C=[S+]CO | +25.5 | retro-[2+1] cycloaddition |
| O=CSC1(C=O)CN1 | -20.3 |  |
| O[C@@H]1OCS[C@]12C=N2 | -4.1 |  |
| [C-]#[N+]C(C=O)SCO | -13.3 |  |
| [C-]#[N+]/C(=C\O)SCO | -12.9 |  |
| O=CC1=NC1.OC=S | +12.9 |  |
| C=O.O=CC1(S)C=N1 | +19.2 | loss of formaldehyde |

---

CS(=O)COCBr

| product | reaction energy (kcal/mol) | kind |
|---|---|---|
| [CH2-][S+](O)COCBr | +28.7 | [1,3] hydrogen shift |
| C[S+]1COCO1.[Br-] | +16.8 | loss of bromide |
| C[S+](O)[CH-]OCBr | +29.1 | [1,3] hydrogen shift |
| C=S=O.COCBr | +15.4 |  |
| C=S(C)(=O)OCBr | +30.0 | [1,2] shift of a group |
| C=O.CSOCBr | +17.2 | loss of formaldehyde |

---

C=C(O)/C(Cl)=C(/Cl)NC

| product | reaction energy (kcal/mol) | kind |
|---|---|---|
| C/N=C(Cl)/C(Cl)=C(\C)O | -13.1 | [1,5] hydrogen shift |
| CC/C(O)=C(/Cl)C(=N)Cl | -17.9 | [1,5] shift of a group |
| C=C(O)/C(Cl)=C\NCCl | -6.9 |  |